Loss of methane, calculated (gas phase, no zero-point energy; products apart; closed-shell steps only)

(reaction energy, barrier; kcal/mol)
CP1C=C(O)C(=N)C1 → C.N=C1CP=CC1=O: 19.8 ± 0.6, 96.7 ± 0.6
CC(=O)N[C@H]1CCC=C[C@@H]1Br → C.O=C=N[C@H]1CCC=C[C@@H]1Br: 15.7 ± 0.8, 85.5 ± 0.8
CC(O)CCC(N)N → C.NC(N)CCC=O: 12.4 ± 0.6, 92.2 ± 0.6
CSC1=C(C)COC1 → C.C=C1COCC1=S: 17.5 ± 0.6, 69.1 ± 0.6
CC(=O)C(C)NCS → C.CC1NCSC1=O: -4.3 ± 0.6, 70.2 ± 0.6
CC1(C)CC(P)CNC1(C)C → C.C=C1NCC(P)CC1(C)C: 15.8 ± 0.8, 88.0 ± 2.1
CN/N=C(\C)CN(C)C(C)S → C.C/N=N/[C]CN(C)C(C)S: 42.5 ± 0.8, 84.3 ± 0.8